Easiest reactions found, calculated (gas phase, no zero-point energy; products apart; closed-shell steps only; ±0.03 eV)

reaction, barrier, reaction energy (eV)
CONC(C)(C)CCN -> C=CC(C)(C)NOC.N | 3.11 | 0.66
CONC(C)(C)CCN -> CCN.CON=C(C)C | 4.24 | 0.31